Calculated reaction path (electronic energies, gas phase; from a machine-learned potential, ±0.6 kcal/mol)

C=CCOS(=O)(=O)O → C=CC[OH+]S(=O)(=O)[O-] ([1,3] hydrogen shift)

Reactant (Å):
C -0.44 0.31 0.42
O -0.35 -0.17 -0.95
S -0.62 -1.70 -1.17
O -1.68 -2.12 -0.34
O -0.60 -1.90 -2.57
O 0.68 -2.35 -0.55
C 0.01 1.72 0.42
C 1.05 2.14 1.14
H -1.48 0.20 0.73
H 0.19 -0.31 1.06
H 1.37 -2.34 -1.22
H -0.57 2.42 -0.17
H 1.63 1.44 1.73
H 1.34 3.17 1.16

Transition state (Å), 37.2 kcal/mol above it:
C -0.50 0.37 0.25
O -0.07 -0.34 -0.95
S -0.57 -2.04 -1.12
O -1.23 -2.39 0.08
O -1.24 -2.15 -2.36
O 0.91 -2.30 -1.15
C 0.26 1.65 0.31
C 1.05 1.96 1.33
H -1.57 0.53 0.13
H -0.32 -0.25 1.12
H 0.93 -1.04 -0.95
H 0.13 2.33 -0.53
H 1.18 1.28 2.16
H 1.57 2.91 1.37

Product (Å), at 14.5 kcal/mol:
C -0.45 0.38 0.19
O 0.07 -0.33 -0.96
S -0.54 -2.36 -1.14
O -1.20 -2.42 0.12
O -1.31 -2.18 -2.31
O 0.80 -2.82 -1.24
C 0.23 1.70 0.32
C 1.00 2.00 1.37
H -1.51 0.48 -0.00
H -0.31 -0.23 1.09
H 1.03 -0.39 -0.88
H 0.08 2.41 -0.48
H 1.16 1.29 2.17
H 1.49 2.96 1.45

Bond lengths, start to saddle to product (Å; atoms in order): O6–H11 0.97, 1.28, 2.47; O2–H11 2.78, 1.22, 0.97